Computed reactions, easiest found (electronic energies, gas phase; products apart; closed-shell steps only; machine-learned potential, ±3 kJ/mol)

CC(=O)OCNOC(C)=O
  CC(=O)O.CC(=O)OC=N   barrier 190 kJ/mol   ΔE = -113 kJ/mol  (loss of acetic acid)
  C=C(O)OCNOC(C)=O   barrier 329 kJ/mol   ΔE = 111 kJ/mol  ([1,3] hydrogen shift)
  C=C=O.CC(=O)ONCO   barrier 340 kJ/mol   ΔE = 156 kJ/mol  (loss of ketene)